Calculated reactions, lowest barriers found (electronic energies, gas phase; products apart; ±3 kJ/mol)

From CCC(C)(C)C(C)(C)Cl
- C=C(C)C(C)(C)CC.Cl: ΔE +76 kJ/mol, barrier 197 kJ/mol  (loss of hydrogen chloride)
- C=C(C)CC.CC(C)Cl: ΔE +85 kJ/mol, barrier 431 kJ/mol
From CCC(=S)C(C)/C(C)=C(/O)Cl
- CCC(=S)C(C)C(C)=C=O.Cl: ΔE +42 kJ/mol, barrier 201 kJ/mol  (loss of hydrogen chloride)
- CCC(=S)[C@H](C)[C@@H](C)C(=O)Cl: ΔE -78 kJ/mol, barrier 252 kJ/mol  ([1,3] hydrogen shift)
- C/C=C(\S)C(C)/C(C)=C(/O)Cl: ΔE +7 kJ/mol, barrier 254 kJ/mol  ([1,3] hydrogen shift)
- CCC(=S)[C@H](C)[C@H](C)C(=O)Cl: ΔE -82 kJ/mol, barrier 265 kJ/mol  ([1,3] hydrogen shift)
- C/C=C(\C)C(O)Cl.CC=C=S: ΔE +109 kJ/mol, barrier 287 kJ/mol